Calculated reaction energies (gas phase, no zero-point energy; relative to separate molecules; products apart, ions in contact; from a machine-learned potential)

{"reactant": "C=CC(=C)C.Sc1ccccc1", "reactions_kcal_mol": [{"product": "C=C(C)CCC1C=CC=CC1=S", "reaction_energy": 2, "error": 1, "type": "addition"}, {"product": "C=C[C@H](C)C[C@@H]1C=CC=CC1=S", "reaction_energy": 5, "error": 1, "type": "addition"}, {"product": "CC1=CC[C@H]2C=CC=C(S)[C@H]2C1", "reaction_energy": -11, "error": 1, "type": "[4+2] cycloaddition"}, {"product": "CC1=CC[C@H]2C=C(S)C=C[C@H]2C1", "reaction_energy": -9, "error": 1, "type": "[4+2] cycloaddition"}, {"product": "CC1=CC[C@]2(S)C=CC=C[C@@H]2C1", "reaction_energy": -9, "error": 1, "type": "[4+2] cycloaddition"}]}
{"reactant": "CS.N#Cc1ccccc1", "reactions_kcal_mol": [{"product": "CSC(=N)c1ccccc1", "reaction_energy": -11, "error": 1, "type": "addition"}, {"product": "CSC1(C#N)C=CCC=C1", "reaction_energy": 15, "error": 1, "type": "addition"}, {"product": "CSC1(C#N)C=CC=CC1", "reaction_energy": 15, "error": 1, "type": "addition"}, {"product": "CSC1C=CC=CC1=C=N", "reaction_energy": 32, "error": 1, "type": "addition"}]}
{"reactant": "CS.O=[N+]([O-])c1ccccc1", "reactions_kcal_mol": [{"product": "CSC1C=CC=C/C1=[N+](\\[O-])O", "reaction_energy": 15, "error": 1, "type": "addition"}, {"product": "C=[SH+].[O-]N(O)c1ccccc1", "reaction_energy": 49, "error": 2, "type": "hydrogen transfer between molecules"}, {"product": "CSc1ccccc1.O=NO", "reaction_energy": -6, "error": 1}, {"product": "CO[N+](=O)c1ccccc1.[SH-]", "reaction_energy": 52, "error": 2, "type": "substitution at carbon"}, {"product": "CON(OS)c1ccccc1", "reaction_energy": 22, "error": 1}]}
{"reactant": "CO.O=[N+]([O-])c1ccccc1", "reactions_kcal_mol": [{"product": "COc1ccccc1.O=NO", "reaction_energy": -2, "error": 1}, {"product": "COC1CC=CC=C1[N+](=O)[O-]", "reaction_energy": 17, "error": 1, "type": "addition"}, {"product": "O=[N+]([O-])C1=CCC=CC1CO", "reaction_energy": 8, "error": 1, "type": "addition"}]}
{"reactant": "C#CCc1ccccc1.CO", "reactions_kcal_mol": [{"product": "CO/C=C/Cc1ccccc1", "reaction_energy": -32, "error": 1, "type": "addition"}, {"product": "C#CCC1=CC=CCC1OC", "reaction_energy": 17, "error": 1, "type": "addition"}, {"product": "C#CC[C@@H]1C=C[C@@H](OC)C=C1", "reaction_energy": 20, "error": 1, "type": "addition"}, {"product": "C#CCC1(CO)C=CCC=C1", "reaction_energy": 8, "error": 1, "type": "addition"}]}
{"reactant": "CC#Cc1ccccc1.CO", "reactions_kcal_mol": [{"product": "CO/C(C)=C/c1ccccc1", "reaction_energy": -29, "error": 1, "type": "addition"}, {"product": "CC#CC1=CC(OC)CC=C1", "reaction_energy": 19, "error": 1, "type": "addition"}]}
{"reactant": "CO.O=C(O)c1ccccc1", "reactions_kcal_mol": [{"product": "COC(O)(O)c1ccccc1", "reaction_energy": 3, "error": 1, "type": "addition"}, {"product": "COC1C=CC=CC1=C(O)O", "reaction_energy": 32, "error": 1, "type": "addition"}, {"product": "CO[C@H]1C=CC=C[C@@H]1C(=O)O", "reaction_energy": 22, "error": 1, "type": "addition"}, {"product": "COC1CC=CC=C1C(=O)O", "reaction_energy": 17, "error": 1, "type": "addition"}, {"product": "COC1C=C(C(=O)O)C=CC1", "reaction_energy": 19, "error": 1, "type": "addition"}, {"product": "O=C(O)C1(CO)C=CCC=C1", "reaction_energy": 11, "error": 1, "type": "addition"}, {"product": "COC1(C(=O)O)C=CCC=C1", "reaction_energy": 24, "error": 1, "type": "addition"}, {"product": "OCC1C=CC=CC1=C(O)O", "reaction_energy": 25, "error": 1, "type": "addition"}]}
{"reactant": "CN=[N+]=[N-].CS(=O)(=O)c1ccccc1", "reactions_kcal_mol": [{"product": "CN1N=N[C@H]2C=C(S(C)(=O)=O)C=C[C@H]21", "reaction_energy": 6, "error": 1, "type": "[3+2] cycloaddition"}, {"product": "CN1N=N[C@H]2C=CC=C[C@]21S(C)(=O)=O", "reaction_energy": 5, "error": 1, "type": "[3+2] cycloaddition"}, {"product": "CN1N=N[C@H]2C=CC(S(C)(=O)=O)=C[C@H]21", "reaction_energy": 6, "error": 1, "type": "[3+2] cycloaddition"}]}